Isomers by computed energy, eV (gas phase, electronic energies; best shapes found)

| isomer | energy |
|---|---|
| C=C(C)C#CCOC | 0.00 |
| C/C=C/C#CCOC | 0.00 |
| C=CCC#CCOC | 0.20 ± 0.01 |
| COCC#CC1CC1 | 0.42 ± 0.01 |
| COC/C=C1/[C@@H]2C[C@H]12 | 0.94 ± 0.01 |
| COC1=C(C2CC2)C1 | 1.09 ± 0.01 |

| isomer | energy |
|---|---|
| C/C=C(\CC)NCC | 0.00 |
| CCC1(CC)CCN1 | 0.27 ± 0.02 |
| CCC1(CC)[CH-]C[NH2+]1 | 3.22 ± 0.02 |

| isomer | energy |
|---|---|
| CC1=C(C)C(=O)OCC1 | 0.00 |
| C/C(C=O)=C(\C)CC=O | 1.06 ± 0.02 |
| CC(=C=O)C1(C)CCO1 | 1.89 ± 0.02 |

| isomer | energy |
|---|---|
| CC(=S)C(O)SSC=N | 0.00 |
| C=C1SNCSSC1O | 0.26 ± 0.03 |
| C[C@]12SN1CSS[C@H]2O | 0.54 ± 0.03 |
| C=C(SNCS)C(O)=S | 0.58 ± 0.03 |
| C=C(SNC=S)C(O)S | 0.68 ± 0.03 |
| C=C(C=O)SNCSS | 0.76 ± 0.03 |
| C=NSC(=C)C(O)SS | 0.93 ± 0.03 |

| isomer | energy |
|---|---|
| NCC(=C=O)PC=S | 0.00 |
| NCOC#C/P=C/S | 1.25 ± 0.02 |
| NCOC#CPC=S | 1.41 ± 0.02 |

| isomer | energy |
|---|---|
| C=C(CC=O)C(=C)OC | 0.00 |
| C=COCC(=O)C(=C)C | 0.07 ± 0.02 |
| C=C=C(COC=C)OC | 1.57 ± 0.02 |